Computed reactions and their energies (electronic energies, gas phase; relative to separate molecules; products apart, ions in contact; closed-shell steps only; machine-learned potential)

reaction, reaction energy (kJ/mol)
B/C=C/NC.CO[C@@H]1O[C@H]1F -> CN/C=C/BC(F)OCOC | -132 ± 3
B/C=C/NC.CO[C@@H]1O[C@H]1F -> BOC.CN/C=C/[C@@H]1O[C@H]1F | -110 ± 3
COC1C=C1F.O=C=C=CN=O -> CO[C@@H]1[C@H]2ON=CC(=C=O)[C@@]12F | -354 ± 9
CCC(Cl)NC.ClC#CC1NO1 -> CCC(Cl)[NH+](C)/C(Cl)=[C-]\C1NO1 | 77 ± 4
CCC(Cl)NC.ClC#CC1NO1 -> CCC(Cl)[NH+](C)/C(=[C-]/Cl)C1NO1 | 72 ± 4
CCC(Cl)NC.ClC#CC1NO1 -> CC[C@@H](Cl)N(C)N[C@@H](O)C#CCl | -176 ± 4
CC/N=C(/C(F)=C=O)N1CC1 -> CCN1C(=O)C(F)=C1N1CC1 | -19 ± 3
CC/N=C(/C(F)=C=O)N1CC1 -> CC/N=C(/C(F)=C\[O-])[N+]1=CC1 | 192 ± 9
CC(=[OH+])OC1CO1 -> CC(=O)/[O+]=C\CO | 6 ± 1
CC(=[OH+])OC1CO1 -> CC1=[O+]CC(O)O1 | -132 ± 1
CCC#C[C@@H]1CN(O)[C@@H](C)O1 -> CCC=C=CCN(O)C(C)=O | -65 ± 3
CCC#C[C@@H]1CN(O)[C@@H](C)O1 -> CCC#C[C@@H]1C=N[C@@H](C)O1.O | -110 ± 3
CCC#C[C@@H]1CN(O)[C@@H](C)O1 -> CCC#CC1CN=C(C)O1.O | -153 ± 3
CCCCP(C)CCO -> C=CP(C)CCCC.O | 51 ± 3
CCCCP(C)CCO -> C=O.CCCCP(C)C | 73 ± 3
C=NC(O)Cl -> C=NC=O.Cl | 28 ± 1
C=NC(O)Cl -> O/C=N/CCl | -38 ± 1
C=NC(O)Cl -> C=N.O=CCl | 45 ± 2
C=NC(O)Cl -> Cl.OC1C=N1 | 148 ± 2
C=NC(O)Cl -> OC1CN1Cl | 149 ± 1
C=NC(O)Cl -> OC/N=C/Cl | 4 ± 1
CCC(N)(CN)CS -> CCC(=N)CCN.S | 63 ± 2
CCC(N)(CN)CS -> C=S.CCC(N)CN | 125 ± 2
CCC(N)(CN)CS -> C/C=C(\CN)CS.N | 68 ± 2
CCC(N)(CN)CS -> CC.N=C(CN)CS | 67 ± 2
CCC(N)(CN)CS -> C=N.CCC(N)CS | 102 ± 2
COC(=O)C(C)(C)C(=O)O -> COC(O)=C(C)C.O=C=O | 92 ± 2
COC(=O)C(C)(C)C(=O)O -> C=O.CC(C)(C=O)C(=O)O | 149 ± 2
COC(=O)C(C)(C)C(=O)O -> CC(C)(C(=O)O)C1(O)CO1 | 114 ± 2
COC(=O)C(C)(C)C(=O)O -> COC(=O)C(C)(C)O.[C-]#[O+] | 85 ± 2
FC1=CC(F)=NOC1 -> C=C(F)/C=C(/F)N=O | 102 ± 2
FC1=CC(F)=NOC1 -> FC1=CONC(F)=C1 | 61 ± 2
C[C@@]1(F)N2N[C@@]21C#COCl -> CC1(F)N=[NH+]C1=C=C=O.[Cl-] | -119 ± 9
C[C@@]1(F)N2N[C@@]21C#COCl -> C/C(F)=N/C(=N)C#COCl | -251 ± 3